Computed reactions and their energies (gas phase, no zero-point energy; reactants and products apart; ±0.6 kcal/mol)

reactant: CC(C)[C:2](C#N)([BH:1]C)[F:3]
product: CC(C)[CH:2](C#N)[B:1](C)[F:3]
bonds: broken B1–H4, C2–F3; formed B1–F3, C2–H4
reaction energy: -60.0 kcal/mol

reactant: CC(C)[C:2](F)(C#[N:3])[BH:1]C
product: CC(C)[C:2](F)=C=[N:3][BH:1]C
bonds: broken B1–C2; formed B1–N3
reaction energy: 2.6 kcal/mol

reactant: CB[C:1](F)(C#[N:2])[CH:3](C)[CH3:4]
product: CB[C:1](F)=C=[NH:2].C[CH:3]=[CH2:4]
bonds: broken C1–C3, C4–H5; formed N2–H5
reaction energy: 46.3 kcal/mol

reactant: CC(C)[C:2](C#N)([BH:1]C)[F:3]
product: CC(C)/[C:2](C#N)=[B:1]\C.[FH:3]
bonds: broken B1–H4, C2–F3; formed F3–H4
reaction energy: 16.3 kcal/mol

reactant: C[Si:1](C)(C[SiH3])[Cl:2].[N+](#[CH:3])[O-:4]
product: C[Si:1](C)(C[SiH3])[O:4]/N=[CH:3]\[Cl:2]
bonds: broken Si1–Cl2; formed Si1–O4, Cl2–C3
reaction energy: -22.7 kcal/mol

reactant: C[Si](C)(Cl)[CH2:1][SiH3].[N+](#[CH:2])[O-:3]
product: C[Si](C)(Cl)[CH:1]([SiH3])/[CH:2]=N\[OH:3]
bonds: broken C1–H4; formed C1–C2, H4–O3
reaction energy: -33.6 kcal/mol

reactant: C[Si:2](C)(Cl)[CH2:1][SiH3].[N+](#[CH:3])[O-:4]
product: C[Si:2](C)(Cl)[O:4]/N=[CH:3]\[CH2:1][SiH3]
bonds: broken C1–Si2; formed C1–C3, Si2–O4
reaction energy: -54.5 kcal/mol

reactant: C[Si](Cl)(C[SiH3])[CH3:1].[N+](#[CH:2])[O-:3]
product: C[Si](Cl)(C[SiH3])[CH2:1]/[CH:2]=N\[OH:3]
bonds: broken C1–H4; formed C1–C2, H4–O3
reaction energy: -34.5 kcal/mol

reactant: C#[N+:3][O-:4].C[Si:2](C)(Cl)[CH2:1][SiH3]
product: [CH][N:3]([CH2:1][SiH3])[O:4][Si:2](C)(C)Cl
bonds: broken C1–Si2; formed C1–N3, Si2–O4
reaction energy: 2.5 kcal/mol

reactant: CC(=O)[OH:3].CC[Si:1](C)(C)[Cl:2]
product: CC[Si:1](C)(C)[O:3]C(C)=O.[ClH:2]
bonds: broken Si1–Cl2, O3–H4; formed Si1–O3, Cl2–H4
reaction energy: 3.1 kcal/mol

reactant: CC[Si:1](C)(Cl)[CH3:2].C[C:3](O)=[O:4]
product: CC[Si:1](C)(Cl)[O:4][C:3](C)(O)[CH3:2]
bonds: broken Si1–C2; formed Si1–O4, C2–C3
reaction energy: -22.0 kcal/mol

reactant: CC[Si:1](C)(Cl)[CH3:2].O=C(O)[CH3:3]
product: CC[Si:1](C)(Cl)[CH2:3]C(=O)O.[CH4:2]
bonds: broken Si1–C2, C3–H4; formed Si1–C3, C2–H4
reaction energy: -1.7 kcal/mol

reactant: C[C:2](=O)[OH:3].C[Si](C)(Cl)C[CH3:1]
product: C[Si](C)(Cl)C[CH2:1][C:2](C)=O.[OH2:3]
bonds: broken C1–H4, C2–O3; formed C1–C2, H4–O3
reaction energy: 8.2 kcal/mol

reactant: CN1C(C)(C)C[CH2:3][CH:1]1[OH:2]
product: CN1C(C)(C)C[CH:3]=[CH:1]1.[OH2:2]
bonds: broken C1–O2, C3–H4; formed O2–H4
reaction energy: 15.2 kcal/mol

reactant: C[N:1]1C(O)CC[C:2]1(C)[CH3:3]
product: C[NH:1]C(O)CC[C:2](C)=[CH2:3]
bonds: broken N1–C2, C3–H4; formed N1–H4
reaction energy: 16.1 kcal/mol

reactant: CN1C(C)(C)C[CH2:3][CH:1]1[OH:2]
product: CN(C(C)(C)C[CH3:3])[CH:1]=[O:2]
bonds: broken C1–C3, O2–H4; formed C3–H4
reaction energy: -4.7 kcal/mol

reactant: CN1C(O)C[CH2:1][C:2]1(C)[CH3:3]
product: CN(C(O)C[CH3:1])[C:2](C)=[CH2:3]
bonds: broken C1–C2, C3–H4; formed C1–H4
reaction energy: 15.4 kcal/mol